Isomers by computed energy, kcal/mol (gas phase, electronic energies; best shapes found; ±0.6 kcal/mol)

C[C@@H]1CC[C@@H](C)C1(F)Cl < C[C@@H]1CC[C@@](C)(Cl)[C@H]1F < C[C@@H]1CC[C@H](Cl)[C@]1(C)F < C/C=C(/F)C(C)CCCl
0.0, 1.0, 1.8, 18.5

C[C@@H]1C(=O)C(=N)C[C@H]1Cl < C[C@@H]1C(=O)C(=N)C[C@@H]1Cl < C=C(Cl)C(C)C(O)=C=N < C=C(Cl)[C@@H](C)[C@@]1(O)C=N1 < C=C(Cl)C(C)C([O-])=C=[NH2+]
0.0, 1.7, 45.1, 51.0, 54.4

CCC(=O)SC#CCN < CCC(=O)S/C=C1\CN1 < C/C=C(/O)SC#CCN
0.0, 5.0, 16.5

C[C@@H]1CC(=S)[C@](C)(P)O1 < CC(=O)C/C(S)=C(\C)P < C[C@@H]1C=C(S)[C@](C)(P)O1 < C/C(P)=C(\S)C(C)C=O < CC(=P)/C(S)=C\C(C)O < C[C@H](C=C=S)O[C@@H](C)P
0.0, 0.2, 3.2, 4.6, 13.7, 26.3

CC1=CCCCC1F < C=CCC/C(C)=C/F < C=C[C@@H](C)[C@H](F)C=C
0.0, 25.8, 26.1

C=C(CO)C(C)Cl < C/C=C(/CO)CCl < CCC1(CCl)CO1
0.0, 0.5, 9.1